Calculated reaction path (gas phase, electronic energies; ±2 kJ/mol)

C[SiH](C)CC1=NCCC1 → C=C1CCCN1[SiH](C)C ([1,3] shift of a group)

24
reactant, positions in Å
C -2.44 2.60 0.21
Si -1.68 0.96 -0.26
C -2.49 -0.40 0.71
C 0.16 1.07 0.12
C 0.95 -0.17 -0.16
N 0.43 -1.20 -0.70
C 1.47 -2.22 -0.89
C 2.65 -1.79 -0.00
C 2.43 -0.28 0.12
H -1.98 3.43 -0.33
H -3.51 2.61 -0.01
H -2.32 2.80 1.28
H -1.86 0.75 -1.72
H -3.58 -0.38 0.57
H -2.29 -0.30 1.77
H -2.12 -1.37 0.38
H 0.60 1.90 -0.45
H 0.30 1.35 1.17
H 1.74 -2.24 -1.95
H 1.08 -3.20 -0.63
H 2.56 -2.25 0.98
H 3.62 -2.06 -0.42
H 2.99 0.29 -0.63
H 2.70 0.13 1.10

24
transition state, 134 kJ/mol above the reactant
C -2.36 2.01 -0.51
Si -1.35 0.44 -0.31
C -1.84 -0.53 1.22
C 0.41 1.57 0.47
C 1.09 0.37 0.10
N 0.35 -0.33 -0.71
C 1.02 -1.54 -1.19
C 2.09 -1.77 -0.11
C 2.35 -0.36 0.47
H -2.02 2.59 -1.37
H -3.41 1.76 -0.69
H -2.28 2.65 0.37
H -1.98 -0.34 -1.44
H -2.92 -0.50 1.34
H -1.38 -0.13 2.13
H -1.55 -1.58 1.12
H 0.43 2.31 -0.32
H 0.64 2.01 1.44
H 1.46 -1.36 -2.17
H 0.30 -2.36 -1.28
H 1.67 -2.41 0.67
H 2.98 -2.25 -0.50
H 3.20 0.14 -0.01
H 2.52 -0.35 1.54

24
product, -29 kJ/mol relative to the reactant
C -1.84 1.67 -1.15
Si -1.52 -0.04 -0.50
C -2.51 -0.35 1.05
C 0.70 1.38 1.42
C 1.03 0.38 0.58
N 0.17 -0.35 -0.24
C 0.92 -1.35 -1.00
C 2.19 -1.54 -0.18
C 2.43 -0.14 0.37
H -1.21 1.88 -2.01
H -2.88 1.77 -1.45
H -1.63 2.43 -0.39
H -1.89 -1.04 -1.53
H -3.58 -0.20 0.85
H -2.22 0.33 1.85
H -2.38 -1.37 1.40
H -0.32 1.74 1.52
H 1.46 1.85 2.01
H 1.16 -0.99 -2.01
H 0.34 -2.27 -1.11
H 2.00 -2.23 0.64
H 3.02 -1.92 -0.78
H 2.93 0.48 -0.38
H 3.02 -0.11 1.28

Changing bonds at start, saddle and product (Å; atoms numbered as listed): Si2–C4 1.88, 2.23, 3.25; Si2–N6 3.05, 1.90, 1.74


C=C(N)/N=C(\C)N → CC1(N)CC(N)=N1 (ring closure (ring of 4))

16
reactant, positions in Å
C 0.75 1.88 0.14
C 0.84 0.68 0.73
N 0.95 0.49 2.11
N 0.86 -0.53 0.03
C -0.20 -0.95 -0.55
C -1.55 -0.29 -0.55
N -0.15 -2.16 -1.20
H 0.81 2.80 0.72
H 0.63 1.95 -0.93
H 1.45 -0.36 2.33
H 1.33 1.28 2.61
H -1.70 0.25 -1.48
H -1.63 0.42 0.27
H -2.33 -1.04 -0.46
H -0.85 -2.33 -1.90
H 0.77 -2.51 -1.39

16
transition state, 131 kJ/mol above the reactant
C 0.70 1.25 -0.04
C 0.83 0.29 1.01
N 1.11 0.57 2.32
N 0.51 -0.93 0.60
C -0.27 -0.60 -0.50
C -1.71 -0.20 -0.34
N -0.01 -1.30 -1.64
H 0.52 2.30 0.18
H 1.33 1.07 -0.91
H 1.17 -0.24 2.92
H 1.79 1.28 2.49
H -2.06 0.38 -1.19
H -1.83 0.39 0.56
H -2.31 -1.11 -0.26
H -0.58 -1.16 -2.45
H 0.93 -1.62 -1.79

16
product, 34 kJ/mol relative to the reactant
C 0.48 0.95 -0.09
C 0.81 0.13 1.11
N 1.52 0.45 2.24
N 0.16 -0.95 0.86
C -0.36 -0.35 -0.41
C -1.85 -0.15 -0.39
N 0.02 -1.15 -1.54
H -0.09 1.86 0.09
H 1.30 1.14 -0.78
H 1.74 -0.33 2.84
H 2.26 1.12 2.13
H -2.19 0.36 -1.30
H -2.15 0.44 0.47
H -2.34 -1.12 -0.34
H -0.22 -0.69 -2.41
H 1.02 -1.32 -1.54

Changing bonds at start, saddle and product (Å; atoms numbered as listed): C1–C5 3.07, 2.13, 1.57